Calculated reactions (gas phase, electronic energies; ±0.6 kcal/mol)

NCCCC(O)(O)C(F)Cl

| product | barrier (kcal/mol) | kind |
|---|---|---|
| NCCCC(=O)C(F)Cl.O | 54.0 | loss of water |
| F.NCCCC(Cl)C(=O)O | 74.0 | loss of hydrogen fluoride |
| NCCC/C(O)=C(/F)Cl.O | 81.3 | loss of water |
| CCCN.O=C(O)C(F)Cl | 91.3 |  |

* * *

[BH3-]OC(=[NH2+])CC(=O)O

| product | barrier (kcal/mol) | kind |
|---|---|---|
| BOC(N)CC(=O)O | 19.9 | [1,3] hydrogen shift |
| [NH2+]=C1CC(O)O[BH2-]O1 | 53.2 |  |
| BOC(=N)CC(=O)O.[H][H] | 53.5 | loss of hydrogen |
| [BH3-]OC1=[NH+]C(O)(O)C1 | 57.3 |  |
| [NH2+]=C1CC(O)(O)[BH2-]O1 | 67.6 |  |
| [BH3-]OC(=[NH2+])C=C(O)O | 68.5 | [1,3] hydrogen shift |

* * *

C=C(/C=C(\C)C(C)Cl)OC

| product | barrier (kcal/mol) | kind |
|---|---|---|
| C=C(/C=C(\C)OC)C(C)Cl | 40.4 | [1,5] hydrogen shift |
| C=C/C(C)=C/C(=C)OC.Cl | 50.4 | loss of hydrogen chloride |
| CO/C(C)=C\C(C)=C(/C)Cl | 86.5 | [1,5] hydrogen shift |

* * *

[O-]C(O)/C=C\C(F)(F)F

| product | barrier (kcal/mol) | kind |
|---|---|---|
| O=CC(O)[CH-]C(F)(F)F | 15.2 | [1,2] shift of a group |
| C=CC(F)(F)F.O=C[O-] | 24.5 |  |
| O=CO.[CH-]=CC(F)(F)F | 28.4 | dissociation |